Calculated reaction energies (gas phase, electronic energies; reactants and products apart; closed-shell steps only)

Reactions of CC1CC2(CC2)C1(C)C

| product | reaction energy (kcal/mol) |
|---|---|
| C=C[C@H]1C[C@@H](C)C1(C)C | -6.8 ± 0.4 |
| C=C(C)C(C)CC1CC1 | -1.7 ± 0.4 |
| CC(C)C(C)CC1=CC1 | 23.0 ± 0.4 |

* * *

Reactions of CCC1C(C)=C=NN1C

| product | reaction energy (kcal/mol) |
|---|---|
| CC/C(=N\C)C(C)C#N | -77.0 ± 0.6 |
| CC[C@H]1N(C)[C@@]1(C)C#N | -61.8 ± 0.6 |
| CCC(C)(C#N)/C=N/C | -76.8 ± 0.6 |

* * *

Reactions of CC1=C(F)C(=N)C1CN

| product | reaction energy (kcal/mol) |
|---|---|
| C=N.CC1=CC(=N)C1F | 25.8 ± 0.6 |
| CC(/C=C/N)C(F)=C=N | 12.4 ± 0.6 |
| C/C(CCN)=C(\F)C#N | -17.5 ± 0.6 |
| C/C(=C\F)C(C#N)CN | -18.1 ± 0.6 |
| CC1=C(C#N)C1CN.F | 20.7 ± 0.6 |
| CC1=C(F)C(N)=C1CN | 39.6 ± 0.7 |

* * *

Reactions of C[C@H]1N[C@@]1(F)CS

| product | reaction energy (kcal/mol) |
|---|---|
| CC1N=C1CS.F | 20.4 ± 0.5 |
| CC(F)C(=N)CS | -15.3 ± 0.5 |
| CC1N/C1=C\S.F | 23.6 ± 0.5 |
| CC/N=C(\F)CS | -15.0 ± 0.5 |
| CC(N)/C(F)=C/S | -9.2 ± 0.5 |
| CC1=C(CS)N1.F | 50.2 ± 0.5 |

* * *

Reactions of C1=NCCC1.NON1OS1

| product | reaction energy (kcal/mol) |
|---|---|
| C1CNC(NON2OS2)C1 | -16.0 ± 0.8 |

* * *

Reactions of C=C=CC1C=C1.CC1=CC1=S

| product | reaction energy (kcal/mol) |
|---|---|
| CC1(CC#CC2C=C2)CC1=S | -26.6 ± 0.8 |
| C=C[C@H](C1C=C1)[C@@H]1C(=C)C1=S | -25.4 ± 0.8 |

* * *

Reactions of CC(=N)CPS.CCN1CC1=N

| product | reaction energy (kcal/mol) |
|---|---|
| CCNCC(=N)P(S)CC(C)=N | -43.6 ± 0.8 |

* * *

Reactions of NC1=CNS1

| product | reaction energy (kcal/mol) |
|---|---|
| N=CC(N)=S | -37.0 ± 0.4 |
| [NH2+]=C=CN[S-] | 22.5 ± 0.4 |
| N=C1CNS1 | -7.1 ± 0.4 |

* * *

Reactions of C=C=C(ONC)C(=C)OC#N

| product | reaction energy (kcal/mol) |
|---|---|
| C=CC(=O)C(=C)OC#N.C=N | -39.3 ± 0.8 |
| C=C=C(ONC)C(=C)N=C=O | -29.8 ± 0.8 |
| C=C(C#CC)OC#N.CN=O | 14.2 ± 0.8 |

* * *

Reactions of CC1=C(Cl)COCC1=O

| product | reaction energy (kcal/mol) |
|---|---|
| CC1=C(Cl)COC=C1O | 13.3 ± 0.6 |
| CC1=C(O)COC=C1Cl | 11.7 ± 0.6 |
| CC1=C=COCC1=O.Cl | 60.7 ± 0.6 |

* * *

Reactions of C[C@H]1[C@@H]2CC(=O)S[C@]12Br

| product | reaction energy (kcal/mol) |
|---|---|
| C/C=C1/SC(=O)CC1Br | -11.2 ± 0.6 |
| C[C@H]1[C@H](C=C=O)[C@@]1(S)Br | 29.9 ± 0.6 |
| C[C@H]1C(=O)C[C@@H]1C(=S)Br | 13.1 ± 0.6 |
| C[C@H]1[C@@H]2C=C(O)S[C@]12Br | 18.9 ± 0.6 |
| CC1=C(Br)C1CC(O)=S | 41.7 ± 0.6 |

* * *

Reactions of CC(=N)C(C)OCBr

| product | reaction energy (kcal/mol) |
|---|---|
| C/C=C(\C)N.O=CBr | 7.7 ± 0.6 |
| C=CC(C)=N.OCBr | 16.7 ± 0.6 |
| C/C(N)=C(/C)OCBr | 8.0 ± 0.6 |
| C.CC(C#N)OCBr | 6.9 ± 0.6 |